Partners for C=CF: lowest computed barriers found (gas phase, no zero-point energy; relative to separate molecules; closed-shell steps only; machine-learned potential, ±0.3 kcal/mol)

| partner | products | barrier (kcal/mol) | reaction energy (kcal/mol) |
|---|---|---|---|
| hydroxylamine | CC(F)NO | 44.4 | -29.4 |
| boron trifluoride | FB(F)CC(F)F | 32.1 | 8.3 |
| phosphine | FCCP | 51.4 | -26.1 |
| hydroxyborane | OBCCF | 16.1 | -35.2 |
| water | CC(O)F | 54.1 | -24.6 |
| hydrogen bromide | CC(F)Br | 33.5 | -22.9 |
| hydrogen sulfide | CC(F)S | 47.6 | -23.8 |
| dimethylborane | CB(C)CCF | 3.5 | -34.4 |